Calculated relative energies of isomers, kJ/mol (gas phase, no zero-point energy; best shapes found; machine-learned potential, ±3 kJ/mol)

| isomer | energy |
|---|---|
| COC1=C(F)SS[C@H](C)[C@@H]1N | 0 |
| CO[C@]12N[C@H]1[C@@H](C)SS[C@@H]2F | 32 |
| CO[C@H](C(F)=S)[C@@H](N)C(C)=S | 36 |
| C/C=C(N)\C(OC)=C(\F)SS | 57 |
| CO[C@@](C)(C(F)=S)[C@@H](N)C=S | 58 |

| isomer | energy |
|---|---|
| CS[C@H]1CC(=S)[C@H]1C | 0 |
| CSC1CC(S)=C1C | 11 |
| C=CC(CC=S)SC | 11 |
| CS[C@H]1C=C(S)[C@H]1C | 26 |